Calculated reactions, lowest barriers found (gas phase, no zero-point energy; products apart; from a machine-learned potential)

reaction, barrier, reaction energy (kJ/mol)
CC1=C(O)CC=NO1 -> C#N.C=C(O)C(C)=O | 72 ± 2 | -105 ± 2
CC1=C(O)CC=NO1 -> CC12ON1CC=C2O | 307 ± 2 | 45 ± 2
CC1=C(O)CC=NO1 -> C[C@]12ON1C=C[C@H]2O | 330 ± 2 | 54 ± 2
O=C(F)P1NC1CBr -> [O-]/C(F)=P\[NH+]=C/CBr | 114 ± 2 | 3 ± 2
O=C(F)P1NC1CBr -> [O-]/C(F)=P/[NH+]=C\CBr | 129 ± 2 | 18 ± 3
O=C(F)P1NC1CBr -> O=C1NC(CBr)P1F | 136 ± 2 | -97 ± 2
O=C(F)P1NC1CBr -> O/C(F)=P\N/C=C/Br | 198 ± 2 | 74 ± 2
O=C(F)P1NC1CBr -> C=CNP(Br)C(=O)F | 198 ± 2 | -101 ± 2
O=C(F)P1NC1CBr -> N=P(=CCBr)C(=O)F | 219 ± 9 | 82 ± 2
O=C(F)P1NC1CBr -> O=C(F)P1NCC1Br | 267 ± 3 | -9 ± 2